[1,2] shift of a group, calculated (gas phase, electronic energies; closed-shell steps only; machine-learned potential)

barrier, reaction energy in kJ/mol
- C=C1CC(N)PN1Cl → C=C1CC(N)[PH](Cl)=N1: 118 ± 9, -123 ± 2
- C/[O+]=C(\C)C[N+](=O)[O-] → C/[O+]=C(\C)CON=O: 230 ± 2, -26 ± 2
- CC1=C(N=O)C(O)C1 → C[C@@]1(C#[N+][O-])C[C@@H]1O: 220 ± 9, -1 ± 2
- CC/C(NC)=C(\P)SC → CC/C(=[NH+]\C)C(C)(P)[S-]: 270 ± 3, +33 ± 3
- CC1=CC(=O)C=CC1([O-])O → CC1=CC([O-])=CC(O)C1=O: 63 ± 2, +6 ± 2
- NC1(Br)[C]N=PC1 → NC1=C(Br)N=PC1: 32 ± 9, -233 ± 9